Computed reactions, easiest found (gas phase, electronic energies; ±0.8 kcal/mol)

Reactant: C[SiH](O)/N=C\C1=CS/C1=N/O
Product: C[SiH](O)/N=C\C(=C=NO)C=S
Barrier: 31.7 kcal/mol
Reaction energy: 10.3 kcal/mol